[1,4] hydrogen shift, calculated (electronic energies, gas phase; closed-shell steps only)

(barrier; kcal/mol)
C/C=N\N=S | C=C/N=[NH+]/[S-] | 32.2 ± 0.4
CC1=COCN1S | CC1=[N+]([S-])COC1 | 50.1 ± 0.5
CCN=C=C=C=CO | CC[N+]#CC=C=C[O-] | 53.2 ± 2.1
OC#COC1=CCCN1P | OC#COC1=[N+]([PH-])CCC1 | 56.1 ± 0.7
C=C(F)C(=C/C)/N=C/C | C=C(F)/C(CC)=N\[C]C | 59.2 ± 0.6
C=C=NC(C)C(=O)Cl | CC#[N+]/C(C)=C(\[O-])Cl | 60.4 ± 0.6